Calculated reactions, lowest barriers found (electronic energies, gas phase; reactants and products apart; closed-shell steps only; machine-learned potential)

C#N.O=C=NCc1ccco1

| product | reaction energy (kJ/mol) | barrier (kJ/mol) |
|---|---|---|
| N=CC1C=CO/C1=C\N=C=O | 23 ± 3 | 174 ± 3 |
| N=CC(=O)/N=C\c1ccco1 | 6 ± 3 | 180 ± 3 |
| C=NC1C=CO/C1=C\N=C=O | 55 ± 3 | 199 ± 3 |

CC(=S)[C@]1(C(N)=O)[C@H](C)[C@@H]1C

| product | reaction energy (kJ/mol) | barrier (kJ/mol) |
|---|---|---|
| CC(=S)[C@]1(C(=N)O)[C@H](C)[C@@H]1C | 57 ± 3 | 193 ± 3 |
| C/C(S)=C1/[C@@H](C)[C@H]1C.N=C=O | 122 ± 3 | 218 ± 3 |
| CC[C@@H](C)[C@]1(C(C)=S)OC1=N | 125 ± 3 | 298 ± 3 |
| C[C@@H]1SNC(=O)[C@]12[C@H](C)[C@@H]2C | 6 ± 3 | 321 ± 9 |

C#N.O=C=NCC1CO1

| product | reaction energy (kJ/mol) | barrier (kJ/mol) |
|---|---|---|
| N=CC(=O)/N=C\C1CO1 | 25 ± 3 | 186 ± 3 |
| C=NC(=O)/N=C\C1CO1 | 26 ± 3 | 190 ± 3 |
| N#CCC(O)CN=C=O | -182 ± 3 | 258 ± 3 |

C#N.C=CCCN=C=O

| product | reaction energy (kJ/mol) | barrier (kJ/mol) |
|---|---|---|
| N=CC/C=C/CN=C=O | -33 ± 3 | 152 ± 3 |
| C=CC/C=N\C(=O)C=N | 25 ± 3 | 190 ± 3 |
| C=CC/C=N/C(=O)C=N | 20 ± 3 | 193 ± 3 |
| C=CC/C=N/C(=O)N=C | 26 ± 3 | 194 ± 3 |
| C=CCC/N=C(/O)C#N | -7 ± 3 | 219 ± 3 |
| O=C1CC2CCN1C=N2 | -58 ± 3 | 244 ± 3 |
| N#CC1CCNC(=O)C1 | -176 ± 3 | 270 ± 3 |

C=P.COc1ccc(CN=C=O)cc1

| product | reaction energy (kJ/mol) | barrier (kJ/mol) |
|---|---|---|
| COC1=C[C@@H]2CP[C@H]1C=C2CN=C=O | -42 ± 4 | 82 ± 4 |
| COc1ccc(/C=N/C(=O)PC)cc1 | -94 ± 4 | 100 ± 4 |
| COC1=CC(PC)/C(=C/N=C=O)C=C1 | -26 ± 4 | 104 ± 4 |
| C=PN(C=O)Cc1ccc(OC)cc1 | -109 ± 4 | 159 ± 4 |
| C=PC(=O)NCc1ccc(OC)cc1 | -86 ± 4 | 289 ± 4 |

C1=CCC=C1.COCCN=C=O

| product | reaction energy (kJ/mol) | barrier (kJ/mol) |
|---|---|---|
| COCCN1C(=O)[C@@H]2C=C[C@H]1C2 | -60 ± 4 | 138 ± 4 |
| COC[C@@H](N=C=O)[C@@H]1C=CCC1 | -89 ± 4 | 225 ± 4 |
| COCC/N=C(/O)C1C=CC=C1 | -5 ± 4 | 277 ± 4 |
| COCCN(C=O)C1C=CC=C1 | -29 ± 4 | 280 ± 4 |

C/C=C(/C)OC(=O)O/C=N/C

| product | reaction energy (kJ/mol) | barrier (kJ/mol) |
|---|---|---|
| C/N=C/OC(=O)O.C=C=CC | 124 ± 3 | 250 ± 3 |
| C/N=C/OC=O.C=CC(C)=O | 70 ± 3 | 270 ± 3 |
| C/N=C/OC=O.CC1CC1=O | 175 ± 3 | 379 ± 3 |

C[BH2-]CC=[N+](C)C

| product | reaction energy (kJ/mol) | barrier (kJ/mol) |
|---|---|---|
| CBCCN(C)C | -63 ± 2 | 16 ± 2 |
| CBC(C)N(C)C | -55 ± 2 | 77 ± 2 |

CNCc1ccco1

| product | reaction energy (kJ/mol) | barrier (kJ/mol) |
|---|---|---|
| C=C1CC=CO1.C=N | 134 ± 2 | 260 ± 2 |
| CN/C=C1/C=CCO1 | 47 ± 2 | 348 ± 2 |
| C1=CC2(CNC2)OC1 | 101 ± 2 | 351 ± 2 |
| C=NC.c1ccoc1 | 92 ± 2 | 363 ± 2 |

C=[N+](C)[O-].O=C=NCC1CC1

| product | reaction energy (kJ/mol) | barrier (kJ/mol) |
|---|---|---|
| CN1CCC(CN=C=O)CO1 | -168 ± 3 | 236 ± 3 |
| CN1CCCC(CN=C=O)O1 | -182 ± 3 | 313 ± 9 |

C=CC(C)OP.CC(F)C=C=N

| product | reaction energy (kJ/mol) | barrier (kJ/mol) |
|---|---|---|
| C[C@H](CC[C@@H](C#N)[C@@H](C)F)OP | -205 ± 4 | 104 ± 4 |
| C[C@@H]([C@H](C#N)[C@H](C)F)[C@H](C)OP | -216 ± 4 | 115 ± 4 |
| C=C[C@@H](C)OPN/C=C/[C@@H](C)F | -173 ± 4 | 141 ± 4 |
| C[C@@H](F)[C@H]1C(=N)C[C@@H]1[C@@H](C)OP | -135 ± 4 | 144 ± 4 |
| C/C(F)=C/C(=N)CCC(C)OP | -157 ± 4 | 163 ± 4 |
| C/C(=C\C[C@@H](C=N)[C@@H](C)F)OP | -124 ± 4 | 188 ± 4 |
| C[C@@H]1CC[C@H]([C@@H](C)F)C(=N)PO1 | -222 ± 4 | 228 ± 4 |

CN(C)CN=C=O.c1cc[nH]c1

| product | reaction energy (kJ/mol) | barrier (kJ/mol) |
|---|---|---|
| CN(C)C/N=C1\O[C@@H]2C=C[C@H]1N2 | 113 ± 4 | 151 ± 4 |
| CN(C)C/N=C(/O)n1cccc1 | -5 ± 4 | 212 ± 4 |